Computed barriers and reaction energies (electronic energies, gas phase; reactants and products apart; closed-shell steps only)

N=NP1=[NH+][NH:3]C=1[O-:4].O[C@H]1O[C@H]1[C:2]#[N:1] → N=NP1N[N:3]=C1[O:4][C:2]([C@@H]1O[C@@H]1O)=[NH:1] (addition): broken N3-H5; formed N1-H5, C2-O4; energy change 11 ± 4 kJ/mol   activation energy 118 ± 4 kJ/mol

---

CCC(C)[P:1]([NH2:2])[CH2:3]C → CCC(C)/[P:1]=[CH:3]/C.[NH3:2] (loss of ammonia): broken P1-N2, C3-H4; formed N2-H4; energy change 124 ± 2 kJ/mol   activation energy 265 ± 2 kJ/mol

CCC(C)[P:1]([NH2:2])[CH2:3]C → CCC(C)[P:1]=[NH:2].C[CH3:3] (loss of ethane): broken P1-C3, N2-H4; formed C3-H4; energy change 112 ± 2 kJ/mol   activation energy 359 ± 2 kJ/mol

---

C/[C:1](N)=C(/F)[CH2:2][O:3][NH2:4] → C[CH:1](N)C(F)=[CH2:2].[O:3]=[NH:4] (fragmentation): broken C2-O3, N4-H5; formed C1-H5; energy change 114 ± 2 kJ/mol   activation energy 199 ± 2 kJ/mol

C/C(N)=[C:1](/F)[CH2:2][O:3][NH2:4] → C/C(N)=[C:1](/F)[NH2:4].[CH2:2]=[O:3] (loss of formaldehyde): broken C1-C2, O3-N4; formed C1-N4; energy change -92 ± 2 kJ/mol   activation energy 257 ± 9 kJ/mol

C/C(N)=C(/F)[CH2:1][O:2][NH2:3] → C/C(N)=C(/F)[CH:1]=[O:2].[NH3:3] (loss of ammonia): broken C1-H4, O2-N3; formed N3-H4; energy change -159 ± 2 kJ/mol   activation energy 276 ± 3 kJ/mol

C/C(=C(/F)[CH2:2][O:3]N)[NH2:1] → CC(C(F)=[CH2:2])=[NH:1].N[OH:3] (fragmentation): broken N1-H4, C2-O3; formed O3-H4; energy change 41 ± 2 kJ/mol   activation energy 280 ± 2 kJ/mol

C/C(N)=[C:1](/[F:2])[CH2:3]ON → CC(N)=[C:1]=[CH:3]ON.[FH:2] (loss of hydrogen fluoride): broken C1-F2, C3-H4; formed F2-H4; energy change 109 ± 2 kJ/mol   activation energy 292 ± 2 kJ/mol

---

OC[C@](O)(F)[C@]1(F)[O:1][C@H:2]1[OH:3] → OC[C@](O)(F)[C@](F)([OH:1])[CH:2]=[O:3] (rearrangement): broken O1-C2, O3-H4; formed O1-H4; energy change -76 ± 3 kJ/mol   activation energy 114 ± 3 kJ/mol

OC[C@:1]([C@]1(F)O[C@H]1O)([OH:2])[F:3] → OC[C:1]([C@]1(F)O[C@H]1O)=[O:2].[FH:3] (loss of hydrogen fluoride): broken C1-F3, O2-H4; formed F3-H4; energy change 51 ± 3 kJ/mol   activation energy 206 ± 3 kJ/mol

O[C@@H]1O[C@@]1(F)[C@:2](O)([CH2:1]O)[F:3] → O[C@@H]1O[C@@]1(F)/[C:2](O)=[CH:1]/O.[FH:3] (loss of hydrogen fluoride): broken C1-H4, C2-F3; formed F3-H4; energy change 69 ± 3 kJ/mol   activation energy 247 ± 3 kJ/mol

OC[C@](O)(F)[C@:1]1(F)[O:2][C@H:3]1O → OC[C@](O)(F)[C@H:1](F)[C:3](O)=[O:2] (rearrangement): broken C1-O2, C3-H4; formed C1-H4; energy change -122 ± 3 kJ/mol   activation energy 294 ± 9 kJ/mol

---

ClC1=C2SC[N:2]2[NH:1]1 → ClC(C1=[N:2]CS1)=[NH:1] (ring opening): broken N1-N2; energy change -273 ± 2 kJ/mol   activation energy 57 ± 2 kJ/mol

ClC1=[C:2]2[N:1](N1)[CH2:4][S:3]2 → ClC(N[N:1]=[CH2:4])=[C:2]=[S:3] (rearrangement): broken N1-C2, S3-C4; energy change -117 ± 2 kJ/mol   activation energy 123 ± 2 kJ/mol

ClC1=C2N(N1)[CH2:2][S:1]2 → ClC1=C([S-:1])[N+](=[CH2:2])N1 (ring opening): broken S1-C2; energy change -30 ± 2 kJ/mol   activation energy 149 ± 3 kJ/mol

Cl[C:1]1=C2S[CH2:2]N2N1 → Cl[CH:1]1N[N+]2=C1S[CH-:2]2 (hydrogen shift): broken C2-H3; formed C1-H3; energy change 72 ± 2 kJ/mol   activation energy 226 ± 2 kJ/mol

---

CC(C)N(C(=O)C#[N:2])[OH:1] → CC(C)N(C(=O)C#[NH+:2])[O-:1] ([1,5] hydrogen shift): broken O1-H3; formed N2-H3; energy change 216 ± 9 kJ/mol   activation energy 254 ± 9 kJ/mol

C[CH:1](C)[N:2](C(=O)C#N)[OH:3] → C[C:1](C)=[N:2]C(=O)C#N.[OH2:3] (loss of water): broken C1-H4, N2-O3; formed O3-H4; energy change -81 ± 3 kJ/mol   activation energy 301 ± 3 kJ/mol

CC(C)[N:1]([OH:2])[C:3](=O)[C:4]#N → CC(C)[N:1]=[C:3]=O.N#[C:4][OH:2] (fragmentation): broken N1-O2, C3-C4; formed O2-C4; energy change -69 ± 3 kJ/mol   activation energy 302 ± 9 kJ/mol

C[CH:2]([CH3:1])[N:3]([OH:4])[C:5](=O)C#N → C/[CH:2]=[N:3]/[CH3:1].N#C[C:5](=O)[OH:4] (fragmentation): broken C1-C2, N3-O4, N3-C5; formed C1-N3, O4-C5; energy change -49 ± 3 kJ/mol   activation energy 304 ± 3 kJ/mol